Calculated reactions, lowest barriers found (gas phase, electronic energies; reactants and products apart; closed-shell steps only; from a machine-learned potential)

product, barrier, reaction energy (kcal/mol)

CNC(C)(Cl)C=O
C/N=C(\C)C=O.Cl	21.4 ± 0.5	14.5 ± 0.5
CNC(C)=C=O.Cl	41.6 ± 0.5	29.4 ± 0.5
CN1[C@H](O)[C@@]1(C)Cl	62.1 ± 0.5	20.8 ± 0.5


C=CN1COC1=C
C=C=O.C=CN=C	34.3 ± 0.5	3.1 ± 0.5
C=C=NC=C.C=O	49.5 ± 0.5	15.3 ± 0.5
C#COC/N=C/C	64.6 ± 0.5	15.6 ± 0.5
C=CN(C=C)C=O	106.1 ± 0.6	-29.5 ± 0.5


C=NC(C)(COC)NC
C/N=C(\C)COC.C=N	41.9 ± 0.6	16.0 ± 0.6
C=C(COC)NC.C=N	65.0 ± 0.7	16.7 ± 0.7
C=N.CN/C(C)=C/OC	68.1 ± 0.6	19.2 ± 0.6
C#N.CNC(C)COC	68.8 ± 2.1	3.2 ± 0.6
C.C=N/C(COC)=N\C	103.0 ± 0.6	12.2 ± 0.6


CB[C@H](CO)[C@H](O)C#CN
CB[C@@H]1CO[C@@H]([C]N)[C@H]1O	53.0 ± 0.7	0.8 ± 0.7
C#CN.CBC(C=O)CO	54.3 ± 0.7	14.8 ± 0.7
CBOC(C#CN)CCO	59.7 ± 0.7	-35.2 ± 0.7


C=C(CC)OC1(C)CC1
C=C(C)CCC(=O)CC	54.9 ± 0.4	-25.6 ± 0.4
C=C1CC1.CCC(C)=O	56.0 ± 0.4	16.7 ± 0.4
CC1=CC1.CCC(C)=O	60.5 ± 0.4	28.2 ± 0.4
C=C(O)CC.C=C1CC1	75.8 ± 0.4	28.4 ± 0.4
CC[C@]1(C)O[C@]2(C)C[C@H]12	90.0 ± 0.4	5.4 ± 0.4


C/C(=C\O)PC(N)=O
C/C(=C\O)PC(=N)O	45.9 ± 0.6	10.7 ± 0.6
CC(=C\O)/P=C(\N)O	46.3 ± 0.6	15.7 ± 0.6
CC(=P)CO.N=C=O	56.7 ± 0.6	21.2 ± 0.6
C/C(=C\O)P=C=O.N	59.1 ± 0.6	25.4 ± 0.6
C=C1P[C@](N)(O)[C@@H]1O	65.7 ± 0.6	26.1 ± 0.6


FSC1=C=CC=N1
F[S+]1C2=C1[N-]C=C2	15.9 ± 2.1	-4.5 ± 2.1
FSC1=NC=C=C1	59.4 ± 2.1	-3.9 ± 2.1
FSC1=NCC#C1	62.3 ± 2.1	21.3 ± 2.1


CNC1=CC[C@]2(C)C[C@]12Br
CNC1=C(Br)CC(C)C=C1	60.0 ± 0.7	-8.3 ± 0.7
CNC1=C(Br)CC(C)=CC1	61.0 ± 0.7	-11.1 ± 0.7
C/N=C1/CC[C@]2(C)C[C@]12Br	67.5 ± 0.7	2.2 ± 0.7
C=C1CCC(NC)=C(Br)C1	67.9 ± 0.7	-7.2 ± 0.7


CP1OC1(O)S.Sc1ccco1
CP1O[C@]1(S)O[C@]1(S)C=CCO1	39.9 ± 0.8	1.6 ± 0.8


BrOC1=NCC1.NC(=O)CS
N=C(CS)OC1(OBr)CCN1	20.5 ± 0.8	1.8 ± 0.8
O=C(CS)NC1=NCC1.OBr	50.7 ± 0.8	4.8 ± 0.8
N[C@H](CS)O[C@@]1(OBr)CC=N1	53.4 ± 0.8	11.8 ± 0.8


CO[C@H]1C=CCN[C@@H]1O
COC(C=O)/C=C\CN	40.7 ± 0.6	12.3 ± 0.6


NC#CCc1ccc(F)cc1
N=C=C1CC12C=CC(F)=CC2	66.5 ± 0.8	35.9 ± 0.8
N=C=CCc1ccc(F)cc1	74.3 ± 0.8	-11.7 ± 0.8
NC=C=Cc1ccc(F)cc1	81.2 ± 0.8	-6.4 ± 0.8